Calculated reaction energies (electronic energies, gas phase; reactants and products apart; closed-shell steps only; machine-learned potential, ±0.5 kcal/mol)

C#[N+][O-].FCCF
  FCCF.[C-]#[N+]O   reaction energy 15 kcal/mol
  F.[O-][N+]#CCCF   reaction energy -16 kcal/mol
  [O-]/[N+](=C/F)CCF   reaction energy -16 kcal/mol
  F/C=N\OCCF   reaction energy -25 kcal/mol

---

C#[N+][O-].CC(=O)CF
  CC1(CF)OC=NO1   reaction energy -35 kcal/mol

---

FCCl.c1ccoc1
  Cl.FCc1ccco1   reaction energy -9 kcal/mol
  F[C@@H](Cl)[C@@H]1C=CCO1   reaction energy -7 kcal/mol